Computed barriers for different R in [R]CC(N)(O)CC (loss of ammonia) (gas phase, no zero-point energy; products apart; lowest routes found; machine-learned potential, ±0.6 kcal/mol)

R = chloro: CCC(N)(O)CCl → CCC(=O)CCl.N

R,barrier / kcal/mol,reaction energy / kcal/mol
bromo,39,10
tert-butyl,39,3
4-fluorophenyl,40,8
chloro,40,11
ethynyl,40,10
H,41,6
difluoromethyl,43,8